Isomers by computed energy, kcal/mol (electronic energies, gas phase; best shapes found)

COC(=S)C=C=C=CCN  0
NCC1C=C=CC(=S)CO1  1 ± 1
COC(C#CC=C=S)CN  12 ± 1
CO[C@@H]1C(=C=CC=S)[C@@H]1N  24 ± 1

CC(=N)COC(=O)SC(C)C  0
C=C(CO)NC(=O)SC(C)C  2 ± 1
C=C(N)COC(=O)SC(C)C  3 ± 1
CC(C)SC1OCC(=N)CO1  28 ± 1
C=C([NH3+])[CH-]OC(=O)SC(C)C  64 ± 1

C#C/C=C1/OC(C)=CS1  0
C#CC#COC(C)C=S  50 ± 1
C[C@@H]1[O+]=C=C=C=C[C@@H]1[S-]  108 ± 2

CC(=N)C(C)=C=CBr  0
C#CC(C)(Br)C(C)=N  6 ± 1
C#CC(CBr)C(C)=N  6 ± 1

COC(=O)CC1(S)CSCO1  0
COC(=O)CC(=S)OCSC  5 ± 1
COC(=O)CC(=S)CSCO  8 ± 1
CO[C@@]1(O)CC(=S)O[C@H]1SC  13 ± 1
CO/C(O)=C/C(=S)OCSC  13 ± 1
COC(=O)/C=C(\S)OCSC  15 ± 1

C#CC1=C(C)CCP1C  0
C=C=C1C(=C)CCP1C  3 ± 1
C=C=C1CC=CCP1C  4 ± 1
C#CC1(C)C=CCP1C  7 ± 1
C#C[C@@]12C[C@@H]1CCP2C  11 ± 1
C=C1[C@@H]2[C@@H]3CCP(C)[C@@]123  26 ± 1
C[P+]12C=[C-]C13CC3CC2  62 ± 1